Loss of hydrogen, calculated barrier and reaction energy (gas phase, no zero-point energy; products apart; closed-shell steps only; ±0.6 kcal/mol)

(barrier, reaction energy; kcal/mol)
C#CCC/C=[NH+]/[BH2-]O>>C#CCC/C=N/BO.[H][H]  49.0  2.3
CC/C(Cl)=C(\S)CS>>C/C=C(/Cl)C(=S)CS.[H][H]  60.7  35.9
C=CC(O)[SiH2]S>>C=C[C@@H]1O[Si@H]1S.[H][H]  61.0  18.2
CC(C)(N)/C([SiH3])=C\F>>CC1(C)N[SiH2]/C1=C/F.[H][H]  62.7  16.3
NC/C=C(\F)OC(O)F>>NC/C=C(\F)OC(=O)F.[H][H]  89.0  17.4
OC/C(O)=C/Cl>>O=C/C(O)=C/Cl.[H][H]  92.1  22.2